Calculated reactions (gas phase, no zero-point energy; reactants and products apart; closed-shell steps only; machine-learned potential)

O/C([CH3:1])=[C:2](\Br)O[CH:3]=[NH:4] → OC(=[CH2:1])[C@@:2]1(Br)O[C@H:3]1[NH2:4] (rearrangement): broken C1-H5; formed C2-C3, N4-H5; Ea = 194 ± 2 kJ/mol, energy change 43 ± 2 kJ/mol

C/[C:1](O)=C(/Br)[O:2][CH:3]=[NH:4] → C[C:1](O)(C(Br)=[O:2])[NH:4][CH:3] ([2,3] sigmatropic shift): broken O2-C3; formed C1-N4; Ea = 224 ± 3 kJ/mol, energy change 92 ± 2 kJ/mol

C/C([OH:1])=[C:2](/Br)OC=N → CC(=[O:1])[CH:2](Br)OC=N ([1,3] hydrogen shift): broken O1-H3; formed C2-H3; Ea = 256 ± 2 kJ/mol, energy change -46 ± 2 kJ/mol

N=CO/C(Br)=[C:2](\[CH3:1])[OH:3] → N=COC(Br)=[C:2]=[O:3].[CH4:1] (loss of methane): broken C1-C2, O3-H4; formed C1-H4; Ea = 406 ± 2 kJ/mol, energy change 132 ± 2 kJ/mol


Br[CH:2]1[B:3]2C[N:4]12.N[O:1]CC=C=S → N[O+:1](CC=C=S)[BH-:3]1C[N:4]=[C:2]1Br (two become one): broken C2-H5, B3-N4; formed O1-B3, B3-H5; Ea = 191 ± 3 kJ/mol, energy change -202 ± 3 kJ/mol


C=C1CC([OH:1])=[C:2]1Cl → C=C1CC(=[O:1])[CH:2]1Cl (rearrangement): broken O1-H3; formed C2-H3; Ea = 284 ± 2 kJ/mol, energy change -25 ± 2 kJ/mol

ClC1=C([OH:2])CC1=[CH2:1] → ClC1=C([CH3:1])CC1=[O:2] ([1,5] hydrogen shift): broken O2-H3; formed C1-H3; Ea = 311 ± 2 kJ/mol, energy change -61 ± 2 kJ/mol

C=C1C(Cl)=[C:2]([OH:3])[CH2:1]1 → C=C(C(Cl)=[C:2]=[O:3])[CH3:1] (rearrangement): broken C1-C2, O3-H4; formed C1-H4; Ea = 318 ± 2 kJ/mol, energy change -28 ± 2 kJ/mol

OC1=C(Cl)C(=[CH2:1])[CH2:2]1 → OC1=C(Cl)C([CH3:1])=[CH:2]1 ([1,3] hydrogen shift): broken C2-H3; formed C1-H3; Ea = 343 ± 2 kJ/mol, energy change 146 ± 2 kJ/mol

C=C1[CH2:1][C:2](O)=[C:3]1Cl → C=C1[C@@H:1]2[C@@H:2](O)[C@@:3]12Cl (rearrangement): broken C1-H4; formed C1-C3, C2-H4; Ea = 364 ± 9 kJ/mol, energy change 141 ± 2 kJ/mol


CC[CH:1]([O:2]N)[PH:3]C → CC/[CH:1]=[P:3]/C.N[OH:2] (fragmentation): broken C1-O2, P3-H4; formed O2-H4; Ea = 231 ± 2 kJ/mol, energy change 61 ± 2 kJ/mol

CP[CH:2]([CH2:1]C)[O:3]N → CP/[CH:2]=[CH:1]/C.N[OH:3] (fragmentation): broken C1-H4, C2-O3; formed O3-H4; Ea = 270 ± 2 kJ/mol, energy change 59 ± 2 kJ/mol